Calculated reaction energies (gas phase, no zero-point energy; relative to the pair in contact; products in contact; ±3 kJ/mol)

# CC(=O)[O-].O=C(F)CC1CO1

| product | reaction energy (kJ/mol) |
|---|---|
| CC(=O)O.[O-]/C(F)=C\C1CO1 | 36 |
| CC(=O)OCC([O-])CC(=O)F | 11 |
| CC(=O)OC(C[O-])CC(=O)F | 27 |
| C=CC[O-].CC(=O)OC(=O)F | 180 |


# CC(=O)[O-].O=C(F)CB(O)O

| product | reaction energy (kJ/mol) |
|---|---|
| CC(=O)O.O=C(F)C=[B-](O)O | 32 |